Lowest calculated barriers found (gas phase, no zero-point energy; products apart; from a machine-learned potential, ±0.6 kcal/mol)

reaction, reaction energy, barrier (kcal/mol)
C=C1SSN[C@H](F)[C@@H]1C -> C=C1SSN=CC1C.F | 12.2 | 48.6
C=C1SSN[C@H](F)[C@@H]1C -> C/C=C(\C)SS/N=C/F | 10.2 | 48.9
C=C1SSN[C@H](F)[C@@H]1C -> CC1C(F)N=S2SC12C | 15.0 | 52.5
C=C1SSN[C@H](F)[C@@H]1C -> C=C(CC)SS/N=C\F | 12.7 | 100.9